Calculated barriers for different R in [R]C=C[N+](=O)[O-] with chloride (substitution at oxygen) (electronic energies, gas phase; relative to the pair in contact; products in contact; closed-shell steps only; lowest routes found; ±0.7 kcal/mol)

R = 4-(trifluoromethyl)phenyl: O=[N+]([O-])/C=C/c1ccc(C(F)(F)F)cc1.[Cl-] → O=N/C=C/c1ccc(C(F)(F)F)cc1.[O-]Cl

| R | barrier (kcal/mol) | reaction energy (kcal/mol) |
|---|---|---|
| acetyl | 60.2 | 56.3 |
| 4-pyridyl | 67.8 | 63.3 |
| 4-(trifluoromethyl)phenyl | 68.8 | 64.2 |
| trimethylsilyl | 71.2 | 66.1 |
| tert-butyl | 71.7 | 66.5 |